Calculated barriers (gas phase, no zero-point energy; relative to separate molecules; closed-shell steps only; from a machine-learned potential)

C/C=C\C1=N[NH:1][S:2]C1(C)Br>>C/C=C\C(=[N+]=[N-:1])C(C)(Br)[SH:2]
broken N1–S2, N1–H3; formed S2–H3
barrier 45.1 ± 0.7 kcal/mol

C/C=C\C1=[N:1][NH:2]S[C:3]1(C)[Br:4]>>C/C=C\c1[nH+:1][n:2]s[c:3]1C.[Br-:4]
broken N2–H5, C3–Br4; formed N1–H5
barrier 54.2 ± 0.7 kcal/mol

C/C=C\C1=N[NH:1]S[C:2]1(Br)[CH3:3]>>C/C=C\c1n[n:1]s[c:2]1Br.[CH4:3]
broken N1–H4, C2–C3; formed C3–H4
barrier 80.3 ± 0.7 kcal/mol


C[N:2](C([SiH3])=[CH2:1])[CH2:3][CH3:4]>>C/[N:2]=C(\[SiH3])[CH3:1].[CH2:3]=[CH2:4]
broken N2–C3, C4–H5; formed C1–H5
barrier 57.9 ± 0.5 kcal/mol

CN(C([SiH3])=[CH2:1])[CH2:2][CH3:3]>>C/[N+](=C(\[SiH3])[CH2:1][CH3:3])[CH2-:2]
broken C2–C3; formed C1–C3
barrier 76.3 ± 0.6 kcal/mol

C=C(N(C)C[CH3:2])[SiH3:1]>>C=C1N(C)C[CH2:2][SiH2:1]1.[H:3][H:4]
broken Si1–H3, C2–H4; formed Si1–C2, H3–H4
barrier 77.3 ± 0.5 kcal/mol

C=C([SiH3])[N:1](C)[CH2:2][CH3:3]>>C=C([SiH3])[NH:1]C.[CH2:2]=[CH2:3]
broken N1–C2, C3–H4; formed N1–H4
barrier 77.4 ± 0.5 kcal/mol

CC[N:3](C)[C:2]([SiH3])=[CH2:1]>>CC[NH:3]C.[SiH3][C:2]#[CH:1]
broken C1–H4, C2–N3; formed N3–H4
barrier 113.7 ± 0.5 kcal/mol


C[C@:1]1([OH:2])C=C[C@H](Cl)/[C:3]1=C\F>>C[C:1](/C=C\C(Cl)/[CH:3]=C\F)=[O:2]
broken C1–C3, O2–H4; formed C3–H4
barrier 82.0 ± 0.7 kcal/mol

C[C@@:1]1([OH:2])/C(=C/F)[C@@H](Cl)C=[CH:3]1>>C[C:1](/C(=C/F)C(Cl)C=[CH2:3])=[O:2]
broken C1–C3, O2–H4; formed C3–H4
barrier 85.4 ± 0.7 kcal/mol

F/C=C1\[C@@H](Cl)C=C[C@:2]1([CH3:1])[OH:3]>>F/C=C1\C(Cl)C=C[C:2]1=[O:3].[CH4:1]
broken C1–C2, O3–H4; formed C1–H4
barrier 86.8 ± 0.8 kcal/mol


ClC1(Cl)C[CH2:1]O1.O[C:2]#[C:3]CCl>>O/[C:2]([CH:1]1CC(Cl)(Cl)O1)=[CH:3]\CCl
broken C1–H4; formed C1–C2, H4–C3
barrier 62.4 ± 2.1 kcal/mol


CC(CC(C)(C)[SH:1])[N:2](C)[OH:3]>>CC1CC(C)(C)[S:1][N:2]1C.[OH2:3]
broken S1–H4, N2–O3; formed S1–N2, O3–H4
barrier 43.6 ± 0.7 kcal/mol

CC(CC(C)(C)S)[N:1]([CH3:2])[OH:3]>>CC(CC(C)(C)S)[N:1]=[CH2:2].[OH2:3]
broken N1–O3, C2–H4; formed O3–H4
barrier 64.1 ± 0.7 kcal/mol

CC(C[C:1](C)([CH3:2])[SH:3])N(C)O>>CC(C[C:1](C)=[CH2:2])N(C)O.[SH2:3]
broken C1–S3, C2–H4; formed S3–H4
barrier 64.9 ± 0.7 kcal/mol

CC(C[C:1](C)([CH3:2])[SH:3])N(C)O>>CC(C[C:1](C)=[S:3])N(C)O.[CH4:2]
broken C1–C2, S3–H4; formed C2–H4
barrier 89.9 ± 2.1 kcal/mol


C=C(O)[CH:1]([OH:2])[N:3]=C(C)C>>C=C(O)[CH:1]=[O:2].CC(C)=[NH:3]
broken C1–N3, O2–H4; formed N3–H4
barrier 35.4 ± 0.6 kcal/mol

CC(C)=[N:4]C(C(=[CH2:1])[OH:2])[OH:3]>>CC(C)=[NH+:4]C(C([CH3:1])=[O:2])[O-:3]
broken O2–H5, O3–H6; formed C1–H6, N4–H5
barrier 45.2 ± 0.6 kcal/mol

C=C(O)[CH:1](N=C(C)[CH3:3])[OH:2]>>C=C(O)/[CH:1]=N/C(C)=[CH2:3].[OH2:2]
broken C1–O2, C3–H4; formed O2–H4
barrier 50.9 ± 0.7 kcal/mol


CC1=C(C#N)[CH2:1][CH2:2][O:3]1>>CC(/C(C#N)=[CH:1]\[CH3:2])=[O:3]
broken C1–H4, C2–O3; formed C2–H4
barrier 65.8 ± 0.6 kcal/mol

C(C1=C([CH3:1])OCC1)#[N:2]>>C(=C1CCOC1=[CH2:1])=[NH:2]
broken C1–H3; formed N2–H3
barrier 68.9 ± 0.6 kcal/mol

N#CC1=[C:2]([CH3:1])[O:3]CC1>>N#CC(CC[OH:3])=[C:2]=[CH2:1]
broken C1–H4, C2–O3; formed O3–H4
barrier 86.3 ± 0.6 kcal/mol


C1=NC([CH:2]=[S:1])[N:4]=C[CH2:3]1>>C1=N[C@@H]2[C@H:2]([SH:1])[N:4]2C=[CH:3]1
broken C3–H5; formed S1–H5, C2–N4
barrier 34.0 ± 0.6 kcal/mol

C1=N[CH:3]([CH:2]=[S:1])N=CC1>>C1=N[C:3]2(N=CC1)[S:1][CH2:2]2
broken C3–H4; formed S1–C3, C2–H4
barrier 40.0 ± 0.6 kcal/mol

S=[CH:1][CH:2]1N=C[CH2:3]C=N1>>S=[CH2:1].c1n[cH:2]nc[cH:3]1
broken C1–C2, C3–H4; formed C1–H4
barrier 42.8 ± 2.1 kcal/mol

C1=N[CH:2](C=[S:1])N=CC1>>C1=N[C:2](=C[SH:1])N=CC1
broken C2–H3; formed S1–H3
barrier 54.4 ± 0.6 kcal/mol


C/C(N=[O:1])=[C:2](\F)Br>>CC1=N[O:1][C:2]1(F)Br
formed O1–C2
barrier 33.2 ± 0.6 kcal/mol

C/[C:1]([N:2]=O)=[C:3](\F)[Br:4]>>C[C:1]#[C:3]F.O=[N:2][Br:4]
broken C1–N2, C3–Br4; formed N2–Br4
barrier 59.9 ± 0.5 kcal/mol


Br/C(C#[N:1])=C1/[CH2:2][NH:3]1>>BrC1=C=[N:1][CH2:2]C1=[NH:3]
broken C2–N3; formed N1–C2
barrier 53.7 ± 0.5 kcal/mol

N#C/[C:1](Br)=[C:2]1\C[NH:3]1>>N#C[C@:1]1(Br)[C@@H:2]2C[N:3]12
broken N3–H4; formed C1–N3, C2–H4
barrier 66.6 ± 0.5 kcal/mol

Br/C(C#[N:1])=C1\N[CH2:2]1>>BrC(=C=[NH:1])C1=[CH:2]N1
broken C2–H3; formed N1–H3
barrier 85.1 ± 0.5 kcal/mol


C[C@@H]1C[C@H:2]([CH2:1]C)[C:3](=C=[C:4]=O)C1>>CC(C/[CH:2]=[CH:1]/C)C[C:3]#C[CH:4]=O
broken C1–H5, C2–C3; formed C4–H5
barrier 55.4 ± 0.4 kcal/mol


C=C=C=C[CH:1]1C=CN=C[O:2]1>>C=C=C=C/[CH:1]=C/C=N\C=[O:2]
broken C1–O2
barrier 23.8 ± 0.7 kcal/mol

C=C=C=C[CH:1]1C=CN=C[O:2]1>>C=C=C=C/[CH:1]=C\C=N/C=[O:2]
broken C1–O2
barrier 25.9 ± 0.7 kcal/mol

C=C=C=C[CH:1]1C=CN=[CH:2]O1>>C=C=C=C[C:1]1=CC=N[CH2:2]O1
broken C1–H3; formed C2–H3
barrier 47.3 ± 0.7 kcal/mol

C=C=C=[CH:1]C1O[CH:3]=NC=[CH:2]1>>C=C=C=[C:1]1[C@H]2O[CH2:3]N=C[C@H:2]21
broken C1–H4; formed C1–C2, C3–H4
barrier 60.4 ± 0.7 kcal/mol